Computed reactions, easiest found (electronic energies, gas phase; relative to separate molecules; closed-shell steps only; from a machine-learned potential, ±0.6 kcal/mol)

reaction, barrier, reaction energy (kcal/mol)
C/C=C/SC.NN -> CCC(NN)SC | 54.7 | -20.1
C=C(C)CF.NN -> CC(C)(CF)NN | 48.8 | -24.2
C=C(C)CF.NN -> CC(CF)CNN | 49.8 | -19.6
C/C=C/C(=O)OC.NN -> CO/C([O-])=C\C(C)[NH2+]N | 22.9 | +21.2
C/C=C/C(=O)OC.NN -> COC(=O)CC(C)NN | 41.3 | -20.0
C/C=C/C(=O)OC.NN -> CO/C(O)=C\C(C)NN | 54.6 | +11.5
C/C=C/C(=O)OC.NN -> CCC(NN)C(=O)OC | 57.8 | -19.7